Calculated reactions (gas phase, electronic energies; relative to separate molecules; ±0.03 eV)

reaction, barrier (eV)
C=C1CCC1=O.N=C=C1CN1>>N#C[C@]1(C[C@H]2CCC2=O)CN1,0.37
C=C1CCC1=O.N=C=C1CN1>>C[C@]1([C@]2(C#N)CN2)CCC1=O,0.43
C=C1CCC1=O.N=C=C1CN1>>CC1(C(=N)C2=NC2)CCC1=O,0.72